Easiest reactions found, calculated (gas phase, no zero-point energy; reactants and products apart; closed-shell steps only)

reactant: O=CC1COC1
product: C=CC=O.C=O
reaction energy: 6 ± 1 kcal/mol
barrier: 58 ± 2 kcal/mol

reactant: O=CC1COC1
product: C1OC[C@@H]2O[C@H]12
reaction energy: 0 ± 1 kcal/mol
barrier: 61 ± 2 kcal/mol

reactant: O=CC1COC1
product: C1=COCOC1
reaction energy: -12 ± 1 kcal/mol
barrier: 62 ± 2 kcal/mol

reactant: O=CC1COC1
product: OC=C1COC1
reaction energy: 10 ± 1 kcal/mol
barrier: 72 ± 1 kcal/mol

reactant: O=CC1COC1
product: C1=COC1.C=O
reaction energy: 34 ± 1 kcal/mol
barrier: 75 ± 1 kcal/mol

reactant: O=CC1COC1
product: C=C(C=O)CO
reaction energy: -16 ± 1 kcal/mol
barrier: 77 ± 1 kcal/mol

reactant: CB(C)CCS.O=C1CON1
product: CB(C)CCSC1(O)CON1
reaction energy: -4 ± 1 kcal/mol
barrier: 40 ± 1 kcal/mol

reactant: C/C=C1\NO1.C=NC(=C)OO
product: C[C@H]1CN=C(OO)C[C@@]12NO2
reaction energy: -70 ± 1 kcal/mol
barrier: 33 ± 1 kcal/mol

reactant: C/C=C1\NO1.C=NC(=C)OO
product: C=CC1(N(C)C(=C)OO)NO1
reaction energy: -27 ± 1 kcal/mol
barrier: 34 ± 1 kcal/mol

reactant: C=C=C1C[C@H]([SiH3])C[C@H]1C
product: C=CC(=C)C(C)CC=[SiH2]
reaction energy: 22 ± 1 kcal/mol
barrier: 64 ± 1 kcal/mol

reactant: C=C=C1C[C@H]([SiH3])C[C@H]1C
product: C[C@@H]1C[C@@H]2CC1=CC[SiH2]2
reaction energy: -16 ± 1 kcal/mol
barrier: 68 ± 1 kcal/mol

reactant: C=C=C1C[C@H]([SiH3])C[C@H]1C
product: C=CC(=C)C(C)/C=C/[SiH3]
reaction energy: 2 ± 1 kcal/mol
barrier: 79 ± 2 kcal/mol

reactant: C=C=C1C[C@H]([SiH3])C[C@H]1C
product: C=C/C(=C\C)CC(=C)[SiH3]
reaction energy: 3 ± 1 kcal/mol
barrier: 79 ± 2 kcal/mol

reactant: C=C=C1C[C@H]([SiH3])C[C@H]1C
product: [SiH3][C@H]1CC2=CCC[C@@H]2C1
reaction energy: -23 ± 1 kcal/mol
barrier: 108 ± 1 kcal/mol

reactant: C/C(C=O)=C(\F)CF
product: CC(=C/O)/C(F)=C/F
reaction energy: 7 ± 1 kcal/mol
barrier: 32 ± 1 kcal/mol

reactant: C/C(C=O)=C(\F)CF
product: CC1=COC1(F)CF
reaction energy: 18 ± 1 kcal/mol
barrier: 43 ± 1 kcal/mol

reactant: C/C(C=O)=C(\F)CF
product: CC(=C=CF)C=O.F
reaction energy: 25 ± 1 kcal/mol
barrier: 79 ± 1 kcal/mol

reactant: C/C(C=O)=C(\F)CF
product: C=C(F)C(=C)C=O.F
reaction energy: 8 ± 1 kcal/mol
barrier: 79 ± 1 kcal/mol

reactant: C/C(C=O)=C(\F)CF
product: C=C(F)C(C)=C=O.F
reaction energy: 8 ± 1 kcal/mol
barrier: 83 ± 2 kcal/mol

reactant: C/C(F)=N\C(C)CCO
product: C/C=N/C(C)F.C=CO
reaction energy: 22 ± 1 kcal/mol
barrier: 60 ± 1 kcal/mol

reactant: CC1=NC(C)N=C(N)C1
product: CC1=NC(C)NC(=N)C1
reaction energy: 3 ± 1 kcal/mol
barrier: 47 ± 1 kcal/mol

reactant: CC1=NC(C)N=C(N)C1
product: C=C(N)/N=C\C.CC#N
reaction energy: 34 ± 1 kcal/mol
barrier: 59 ± 1 kcal/mol

reactant: CC1=NC(C)N=C(N)C1
product: C=C1CC(N)=NC(C)N1
reaction energy: 8 ± 1 kcal/mol
barrier: 68 ± 1 kcal/mol

reactant: CC1=NC(C)N=C(N)C1
product: C[C@H]1C=C(N)N2[C@@H](C)N12
reaction energy: 50 ± 1 kcal/mol
barrier: 72 ± 1 kcal/mol

reactant: CC1=NC(C)N=C(N)C1
product: CC1=NC(C)NC(N)=C1
reaction energy: 4 ± 1 kcal/mol
barrier: 81 ± 1 kcal/mol

reactant: CC1=NC(C)N=C(N)C1
product: CC(C)=NC(C)N=C=N
reaction energy: 24 ± 1 kcal/mol
barrier: 100 ± 1 kcal/mol

reactant: CC[C@H]1N(O)[C@]1(C)F
product: C=C(F)C(CC)NO
reaction energy: -5 ± 1 kcal/mol
barrier: 62 ± 1 kcal/mol

reactant: CC[C@H]1N(O)[C@]1(C)F
product: CCC1=NC1(C)F.O
reaction energy: -21 ± 1 kcal/mol
barrier: 64 ± 1 kcal/mol

reactant: CC[C@H]1N(O)[C@]1(C)F
product: C=C1C(CC)N1O.F
reaction energy: 26 ± 1 kcal/mol
barrier: 69 ± 1 kcal/mol

reactant: CC[C@H]1N(O)[C@]1(C)F
product: CCC1=C(C)N1O.F
reaction energy: 34 ± 1 kcal/mol
barrier: 79 ± 1 kcal/mol